Lowest calculated barriers found (gas phase, electronic energies; reactants and products apart; machine-learned potential, ±2 kJ/mol)

BO.Brc1ccco1
  OBC1CC=C(Br)O1   barrier 113 kJ/mol, energy change -61 kJ/mol  (addition)
  OBC1(Br)CC=CO1   barrier 118 kJ/mol, energy change -101 kJ/mol  (addition)
  OB[C@@H]1C=CO[C@H]1Br   barrier 123 kJ/mol, energy change -91 kJ/mol  (addition)
  OBC1(Br)C=CCO1   barrier 136 kJ/mol, energy change -104 kJ/mol  (addition)
  OB[C@@H]1C=C[C@@H](Br)O1   barrier 138 kJ/mol, energy change -95 kJ/mol  (addition)
  O=C(Br)/C=C\CBO   barrier 148 kJ/mol, energy change -132 kJ/mol
  OBc1ccc(Br)o1.[H][H]   barrier 165 kJ/mol, energy change -23 kJ/mol